[2+2] cycloaddition, calculated barrier and reaction energy (gas phase, electronic energies; relative to separate molecules; closed-shell steps only; from a machine-learned potential)

barrier, reaction energy in kcal/mol
- BrC1=CCN1.N=C=CC(N)S → N=C1[C@H]([C@H](N)S)[C@@H]2CN[C@]12Br: 28.1 ± 0.8, -36.0 ± 0.8
- C=C1CCPC1.N#CSCS → SCSC1=NCC12CCPC2: 55.9 ± 0.8, -8.8 ± 0.8
- CC/C(S)=C/S.S=C/N=C1/CN1 → CC[C@]1(S)[C@@H](S)[C@]2(CN2)N1C=S: 18.2 ± 0.9, -37.2 ± 0.8
- C=C1[C@H]2N[C@@]12O.N#CP1C2=CC21 → N#CP1[C@H]2[C@H]3[C@]21C[C@@]31[C@H]2N[C@]21O: 38.1 ± 2.2, -47.2 ± 0.8